Computed reactions and their energies (gas phase, electronic energies; reactants and products apart; closed-shell steps only; from a machine-learned potential)

# C=C[C@@](N)(PC)[C@H](C)CC

| product | reaction energy (kJ/mol) |
|---|---|
| CC[C@@H](C)[C@@]1(N)CCP1C | -41 ± 3 |
| C=C/C(N)=P\C.CCCC | 48 ± 3 |
| C=C.CCC(C)C(=N)PC | 65 ± 3 |
| C=CC(=N)PC.CCCC | 54 ± 3 |

# C=C(C)NCF

| product | reaction energy (kJ/mol) |
|---|---|
| C=NC(=C)C.F | 69 ± 2 |
| CC(C)=NCF | 1 ± 2 |
| [CH-]=C(C)[NH2+]CF | 322 ± 2 |
| C=C([CH2-])[NH2+]CF | 279 ± 2 |
| C=C(C)/N=C/F.[H][H] | 131 ± 2 |

# CSC=C1CC1.Cc1n[nH][nH]so1

| product | reaction energy (kJ/mol) |
|---|---|
| CSCC1(C2(C)N=NNSO2)CC1 | -114 ± 4 |

# CC(C#CC(N)=O)CO

| product | reaction energy (kJ/mol) |
|---|---|
| CC(C#CC(=N)O)CO | 47 ± 3 |
| CC(=C=C=C=O)CO.N | 169 ± 3 |
| C#CC(C)CO.N=C=O | 66 ± 3 |
| CC1CO/C1=C/C(N)=O | -57 ± 3 |
| C=O.CCC#CC(N)=O | 85 ± 3 |

# CO/C=C/CO.NB1CC=C1Cl

| product | reaction energy (kJ/mol) |
|---|---|
| CO/C=C/COB(N)C/C=C/Cl | -225 ± 4 |
| CO[C@@H](/C=C\O)[C@@]1(Cl)CCB1N | -98 ± 4 |
| COC[C@@H](CO)[C@@]1(Cl)C=CB1N | -93 ± 4 |
| CO/C=C/CO[C@@H]1CB(N)[C@H]1Cl | -71 ± 4 |

# C#CC/C=C/CC(C)C

| product | reaction energy (kJ/mol) |
|---|---|
| CC(C)CC1C=CC=C1 | -135 ± 2 |

# C=C([SiH3])/C=C(\O)CN

| product | reaction energy (kJ/mol) |
|---|---|
| C/C([SiH3])=C\C(=O)CN | -19 ± 2 |
| NCC1(O)C=C([SiH3])C1 | 55 ± 2 |
| C=C([SiH3])C=C=CN.O | 126 ± 2 |

# C=CS/C=C/CS

| product | reaction energy (kJ/mol) |
|---|---|
| C=C/[S+]=C/CC[S-] | 186 ± 9 |
| C#CCS.CC=S | 145 ± 2 |